Easiest reactions found, calculated (gas phase, electronic energies; products apart; closed-shell steps only)

Start: O[C@@H]1CO[C@H](Br)S1
→ O=CCOC(S)Br: barrier 55 ± 1 kcal/mol; energy change +13 ± 1 kcal/mol
→ O=CSC(O)CBr: barrier 67 ± 1 kcal/mol; energy change -6 ± 1 kcal/mol
→ O/C=C\OC(S)Br: barrier 71 ± 1 kcal/mol; energy change +20 ± 1 kcal/mol
→ BrC1OC=CS1.O: barrier 71 ± 1 kcal/mol; energy change +12 ± 1 kcal/mol
→ CC(O)=S.O=CBr: barrier 81 ± 1 kcal/mol; energy change +1 ± 1 kcal/mol

Start: C[C@@H]1[C@H]2CC[C@@]12N(C)C(F)=S
→ CC1=CCCC1N(C)C(F)=S: barrier 51 ± 2 kcal/mol; energy change -31 ± 1 kcal/mol
→ CC1=C(N(C)C(F)=S)CCC1: barrier 51 ± 2 kcal/mol; energy change -31 ± 1 kcal/mol
→ C=CC1(N(C)C(F)=S)CCC1: barrier 78 ± 1 kcal/mol; energy change -5 ± 1 kcal/mol

Start: NC(Cl)(CS)N=C=O
→ Cl.NC1=NC(=O)SC1: barrier 13 ± 1 kcal/mol; energy change -8 ± 1 kcal/mol
→ Cl.N=C(CS)N=C=O: barrier 15 ± 1 kcal/mol; energy change +11 ± 1 kcal/mol
→ N#CO.N=C(Cl)CS: barrier 39 ± 1 kcal/mol; energy change +38 ± 1 kcal/mol
→ NC(S)(CCl)N=C=O: barrier 44 ± 1 kcal/mol; energy change +4 ± 1 kcal/mol
→ N#CO.N/C(Cl)=C\S: barrier 46 ± 1 kcal/mol; energy change +42 ± 1 kcal/mol
→ N=C(Cl)CS.N=C=O: barrier 47 ± 1 kcal/mol; energy change +13 ± 1 kcal/mol
→ NC1(Cl)CSC(=O)N1: barrier 55 ± 1 kcal/mol; energy change -14 ± 1 kcal/mol

Start: C/C=C1/NCC(O)=C=C1C
→ C=CC1=C(C)C=C(O)CN1: barrier 65 ± 1 kcal/mol; energy change -39 ± 1 kcal/mol

Start: C[C@@H]1C=C(Cl)[C@]1(C)CF
→ C/C=C/C(Cl)=C(/C)CF: barrier 33 ± 1 kcal/mol; energy change -7 ± 1 kcal/mol
→ C[C@@H]1C=C(Cl)C[C@]1(C)F: barrier 72 ± 1 kcal/mol; energy change -27 ± 1 kcal/mol

Start: C=C[C@@]1(COC)C=C(C)[C@H]1C
→ C=C/C(=C/C(C)=C\C)COC: barrier 35 ± 1 kcal/mol; energy change -8 ± 1 kcal/mol

Start: CC(C)(C)C1C=CCC1
→ C1=CCCC1.C=C(C)C: barrier 64 ± 1 kcal/mol; energy change +23 ± 1 kcal/mol

Start: CC(=O)[C@@]12CC[C@@H]1O2
→ CC(=O)C1(O)C=CC1: barrier 69 ± 1 kcal/mol; energy change -10 ± 1 kcal/mol
→ CC(=O)C1=CCC1O: barrier 69 ± 1 kcal/mol; energy change -11 ± 1 kcal/mol
→ C=CC(C=O)C(C)=O: barrier 75 ± 1 kcal/mol; energy change -22 ± 1 kcal/mol

Start: CC(C)/C=[O+]/[O-]
→ CC(C)C1OO1: barrier 17 ± 1 kcal/mol; energy change -27 ± 1 kcal/mol
→ C[C@@H]1C[C@H]1OO: barrier 37 ± 1 kcal/mol; energy change -16 ± 1 kcal/mol
→ C[C@@H]1C[C@@H]1OO: barrier 37 ± 1 kcal/mol; energy change -15 ± 1 kcal/mol

Start: C=C(C)C1=CCCC1
→ C=CC1(C(=C)C)CC1: barrier 74 ± 2 kcal/mol; energy change +29 ± 1 kcal/mol
→ CC(C)=C1C=CCC1: barrier 84 ± 1 kcal/mol; energy change -1 ± 1 kcal/mol

Start: O=C=C1CCNCC1
→ C=NCCC(=C)C=O: barrier 67 ± 1 kcal/mol; energy change +12 ± 1 kcal/mol
→ C=CC(=C=O)CCN: barrier 76 ± 1 kcal/mol; energy change +11 ± 1 kcal/mol
→ C1=CCNCC1.[C-]#[O+]: barrier 77 ± 1 kcal/mol; energy change 0 ± 1 kcal/mol
→ OC1=C2CCNCC12: barrier 99 ± 1 kcal/mol; energy change +46 ± 1 kcal/mol
→ CC1NCCC1=C=O: barrier 111 ± 1 kcal/mol; energy change +1 ± 1 kcal/mol

Start: COCC1CCC=C1Cl
→ C.C=O.ClC1=CCC=C1: barrier 93 ± 1 kcal/mol; energy change +27 ± 1 kcal/mol
→ Cl[C@@]12CCC[C@@H]1COC2: barrier 96 ± 1 kcal/mol; energy change -20 ± 1 kcal/mol